Computed reactions and their energies (electronic energies, gas phase; reactants and products apart; closed-shell steps only)

BO.c1cc[nH]c1

| product | reaction energy (kcal/mol) |
|---|---|
| [OH2+][BH2-]n1cccc1 | -0.2 ± 0.5 |
| OBC1CC=CN1 | -8.7 ± 0.5 |
| OBC1C=CNC1 | -6.2 ± 0.5 |
| OBC1C=CCN1 | -2.4 ± 0.5 |
| BOC1C=CCN1 | 10.1 ± 0.5 |

O=C(CS)SCO

| product | reaction energy (kcal/mol) |
|---|---|
| C=O.OC(=S)CS | 23.9 ± 0.5 |
| OCSC1(O)CS1 | 17.0 ± 0.5 |
| OCOC(=S)CS | 9.6 ± 0.5 |
| C=O.O=C(S)CS | 22.2 ± 0.5 |
| C=S.O=C(O)CS | 15.2 ± 0.5 |
| OC1(CS)OCS1 | 16.6 ± 0.5 |
| OCS/C(O)=C/S | 14.5 ± 0.5 |

CC(=O)Nc1ccc[nH]1.O=COO

| product | reaction energy (kcal/mol) |
|---|---|
| CC(=O)/N=C1\NC=CC1O.O=CO | -47.1 ± 0.9 |

C=[N+](C)[O-].OCc1ccc[nH]1

| product | reaction energy (kcal/mol) |
|---|---|
| CN1C[C@@H]2NC(CO)=C[C@@H]2O1 | -9.3 ± 0.8 |
| CN(O)Cc1cc[nH]c1CO | -24.9 ± 0.8 |
| C=NC.[O-][NH+]1C=CC=C1CO | 45.4 ± 0.8 |

CS.N#Cc1ccc[nH]1

| product | reaction energy (kcal/mol) |
|---|---|
| CS[C@@H]1C=C[C@@H](C#N)N1 | 7.9 ± 0.6 |
| CSC1(C#N)C=CCN1 | 9.2 ± 0.6 |
| CSC(=N)c1ccc[nH]1 | -11.8 ± 0.6 |
| CSC1CC=C(C#N)N1 | 2.6 ± 0.6 |
| CS[C@@H]1C=CN[C@H]1C#N | 4.8 ± 0.6 |
| CSC1C=C(C#N)NC1 | 3.1 ± 0.6 |

C=C=NP1CC1

| product | reaction energy (kcal/mol) |
|---|---|
| C=C1CCP=N1 | -21.3 ± 0.4 |
| C1#[N+][P-]CCC1 | 15.6 ± 0.4 |
| C=C=NPC=C | 6.9 ± 0.4 |
| C=PCCC#N | -14.7 ± 0.4 |
| C=C=N/P=C\C | 0.2 ± 0.4 |
| C=C=N/P=C/C | 0.8 ± 0.4 |
| C#C/N=P/CC | 15.8 ± 0.4 |

CC(=O)CSC(=O)CO

| product | reaction energy (kcal/mol) |
|---|---|
| C=C1CSC(O)(CO)O1 | 14.3 ± 0.6 |
| CC(=O)CSC1(O)CO1 | 25.2 ± 0.6 |
| C/C(O)=C\SC(=O)CO | 9.4 ± 0.6 |
| CC(=O)COC(=S)CO | 13.1 ± 0.6 |
| C=C(O)CSC(=O)CO | 11.7 ± 0.6 |
| CC(=O)CS/C(O)=C\O | 15.3 ± 0.7 |

NC/C=C(/N)N/C=C\O

| product | reaction energy (kcal/mol) |
|---|---|
| N=C(CCN)N/C=C\O | -10.9 ± 0.6 |
| NCC/C(N)=N/C=C\O | -14.5 ± 0.6 |
| [NH-]/C(=C/CN)[NH2+]/C=C\O | 39.0 ± 0.6 |
| N/C=C/CN.N=CC=O | 17.7 ± 0.7 |

C=C(C)/C(OC)=C(\C)P

| product | reaction energy (kcal/mol) |
|---|---|
| C=C(P)C(OC)=C(C)C | 1.4 ± 0.6 |
| COC1=C(C)CC1(C)P | 3.0 ± 0.6 |

COCCC(=O)SCC1CC1

| product | reaction energy (kcal/mol) |
|---|---|
| C=C1CC1.COCCC(O)=S | 38.4 ± 0.8 |
| C=CCCSC(=O)CCOC | -6.1 ± 0.8 |
| C=CCCOC(=S)CCOC | 6.6 ± 0.8 |

CCC1=C=CCCN1

| product | reaction energy (kcal/mol) |
|---|---|
| C=CC#CCC.C=N | 14.6 ± 0.6 |
| C#CC(=N)CC.C=C | 13.6 ± 0.6 |
| CCC#C/C=C\CN | -9.2 ± 0.6 |
| CCC1C2=CCCN21 | 8.5 ± 0.6 |
| C=C1NCCC=C1C | -42.8 ± 0.6 |

CC1(C)OC(O)C1=S

| product | reaction energy (kcal/mol) |
|---|---|
| CC1(C)O[C@@]2(O)S[C@@H]12 | 5.3 ± 0.6 |
| CC(C)(O)C(=S)C=O | -11.2 ± 0.6 |
| CC1(C)O[C@@H]2O[C@@]21S | 21.6 ± 0.6 |
| C=C(C)C(=S)C(O)O | -9.0 ± 0.6 |